Computed barriers and reaction energies (gas phase, electronic energies; reactants and products apart; ±0.6 kcal/mol)

reactant: O=C1CO[CH:2]([NH2:1])[NH:3]1
product: O=C(CO[CH:2]=[NH:1])[NH2:3]
bonds: broken N1–H4, C2–N3; formed N3–H4
barrier: 48.6 kcal/mol
reaction energy: 4.7 kcal/mol

reactant: O=C1CO[CH:2]([NH2:1])[NH:3]1
product: O=C1CO[CH:2]=[N:3]1.[NH3:1]
bonds: broken N1–C2, N3–H4; formed N1–H4
barrier: 50.0 kcal/mol
reaction energy: 16.8 kcal/mol

reactant: NC1OCC(=[O:2])[NH:1]1
product: NC1OCC([OH:2])=[N:1]1
bonds: broken N1–H3; formed O2–H3
barrier: 54.3 kcal/mol
reaction energy: 11.1 kcal/mol

reactant: O=C1C[O:3][CH:2]([NH2:1])N1
product: O=C(C[OH:3])N[CH:2]=[NH:1]
bonds: broken N1–H4, C2–O3; formed O3–H4
barrier: 58.1 kcal/mol
reaction energy: 7.3 kcal/mol

reactant: N[CH:1]1[NH:2]C(=O)C[O:3]1
product: N/[CH:1]=[N:2]\C(=O)C[OH:3]
bonds: broken C1–O3, N2–H4; formed O3–H4
barrier: 58.3 kcal/mol
reaction energy: 3.9 kcal/mol

reactant: N[CH:1]1[NH:2]C(=O)C[O:3]1
product: N/[CH:1]=[N:2]/C(=O)C[OH:3]
bonds: broken C1–O3, N2–H4; formed O3–H4
barrier: 61.4 kcal/mol
reaction energy: 5.2 kcal/mol

reactant: CC(=O)C(C)(Br)[S:1][SH:2]
product: CC(=O)C(C)(Br)[SH:1]=[S:2]
bonds: broken S2–H3; formed S1–H3
barrier: 41.4 kcal/mol
reaction energy: 21.5 kcal/mol

reactant: CC(Br)(SS)C([CH3:1])=[O:2]
product: CC(Br)(SS)C(=[CH2:1])[OH:2]
bonds: broken C1–H3; formed O2–H3
barrier: 72.3 kcal/mol
reaction energy: 12.8 kcal/mol

reactant: CS[CH:2](C)N=[CH2:1].Clc1n[nH]o[c:4]1=[O:3]
product: CS/[C:2](C)=N/[CH2:1][C:4]1([OH:3])ONN=C1Cl
bonds: broken C2–H5; formed C1–C4, H5–O3
barrier: 41.9 kcal/mol
reaction energy: -14.2 kcal/mol

reactant: C[C:1]1([OH:2])OCC(F)=C=C(S)[O:3]1
product: C[C:1](OCC(F)=C=C(S)[OH:3])=[O:2]
bonds: broken C1–O3, O2–H4; formed O3–H4
barrier: 20.6 kcal/mol
reaction energy: -21.1 kcal/mol

reactant: C[C:1]1([OH:2])OCC(F)=[C:3]=C(S)[O:4]1
product: C[C:1](OC/C(F)=[CH:3]\C(S)=[O:4])=[O:2]
bonds: broken C1–O4, O2–H5; formed C3–H5
barrier: 23.6 kcal/mol
reaction energy: -52.0 kcal/mol

reactant: CC1(O)OCC(F)=[C:1]=C([SH:2])O1
product: CC1(O)OCC(F)=[CH:1]C(=[S:2])O1
bonds: broken S2–H3; formed C1–H3
barrier: 25.9 kcal/mol
reaction energy: -36.5 kcal/mol

reactant: CC1(O)OCC(F)=C=[C:1]([SH:2])[O:3]1
product: CC(O)(OCC(F)=C=[C:1]=[S:2])[OH:3]
bonds: broken C1–O3, S2–H4; formed O3–H4
barrier: 38.5 kcal/mol
reaction energy: -10.3 kcal/mol

reactant: C[C:1]1([OH:2])OC(S)=C=C(F)C[O:3]1
product: C[C:1](OC(S)=C=C(F)C[OH:3])=[O:2]
bonds: broken C1–O3, O2–H4; formed O3–H4
barrier: 47.1 kcal/mol
reaction energy: -11.4 kcal/mol